Easiest reactions found, calculated (gas phase, electronic energies; products apart, ions in contact; closed-shell steps only)

reaction, barrier, reaction energy (kcal/mol)
C#CCCC(O)CCC -> C=C1CCC(CCC)O1 | 57.6 ± 0.4 | -27.8 ± 0.4
C#CCCC(O)CCC -> CCCC1CCC=CO1 | 79.8 ± 0.4 | -28.2 ± 0.4
C#CCCC(O)CCC -> C#CCC.CCCC=O | 91.9 ± 0.4 | 13.9 ± 0.4
C#CCCC(O)CCC -> C#CCCC=O.CCC | 94.5 ± 0.4 | 14.2 ± 0.4
[OH2+]/N=C(/CF)CCF -> FCCC#[N+]CF.O | 15.1 ± 0.6 | -39.8 ± 0.6
[OH2+]/N=C(/CF)CCF -> O/[NH+]=C(/CF)CCF | 37.9 ± 0.6 | -21.9 ± 0.6
NB[C@@H](N=O)[C@@H]1CN1 -> NBO/N=C\C1CN1 | 26.4 ± 0.6 | -40.6 ± 0.6
NB[C@@H](N=O)[C@@H]1CN1 -> NB/C(=N/[O-])C1C[NH2+]1 | 45.3 ± 0.6 | 22.8 ± 0.6
NB[C@@H](N=O)[C@@H]1CN1 -> NB/C(=C/CN)N=O | 47.8 ± 0.6 | -15.6 ± 0.6
NB[C@@H](N=O)[C@@H]1CN1 -> [CH2-]/[NH+]=C/C(BN)N=O | 48.4 ± 0.6 | 20.4 ± 0.6
CCC(C)(Cl)OC(=O)C#CO -> CCC(C)(Cl)OC(O)=C=C=O | 37.4 ± 0.8 | -8.4 ± 0.8
CCC(C)(Cl)OC(=O)C#CO -> C/C=C(\C)OC(=O)C#CO.Cl | 47.5 ± 0.8 | 18.6 ± 0.8
CCC(C)(Cl)OC(=O)C#CO -> C=C(Cl)CC.O=C(O)C#CO | 48.8 ± 0.8 | 15.8 ± 0.8
CCC(C)(Cl)OC(=O)C#CO -> CCC(C)(Cl)OC(=O)C=C=O | 61.2 ± 0.8 | -38.2 ± 0.8